Computed reactions, easiest found (electronic energies, gas phase; relative to separate molecules)

reactant: N#CSNCl.NC(=S)CCS
product: N=C(CCS)SC(=N)SNCl
barrier: 12.9 ± 0.8 kcal/mol
reaction energy: -4.9 ± 0.8 kcal/mol

reactant: N#CSNCl.NC(=S)CCS
product: N=C(SNCl)S/C(N)=C\CS
barrier: 25.9 ± 0.8 kcal/mol
reaction energy: -0.8 ± 0.8 kcal/mol

reactant: N#CSNCl.NC(=S)CCS
product: N=C(SCCC(N)=S)SNCl
barrier: 43.6 ± 0.8 kcal/mol
reaction energy: -19.7 ± 0.8 kcal/mol

reactant: C=C[SiH3].ClC1=COPC1
product: CC([SiH3])P1CC(Cl)=CO1
barrier: 28.1 ± 0.6 kcal/mol
reaction energy: -33.0 ± 0.6 kcal/mol

reactant: C=C[SiH3].ClC1=COPC1
product: [SiH3]CCC1OPC=C1Cl
barrier: 31.3 ± 0.6 kcal/mol
reaction energy: -27.8 ± 0.6 kcal/mol

reactant: C=C[SiH3].ClC1=COPC1
product: C[C@H]([SiH3])[C@@H]1OPC=C1Cl
barrier: 32.2 ± 0.6 kcal/mol
reaction energy: -26.9 ± 0.6 kcal/mol

reactant: C=C[SiH3].ClC1=COPC1
product: [SiH2]=CCC1(Cl)COPC1
barrier: 42.4 ± 0.6 kcal/mol
reaction energy: -7.4 ± 0.6 kcal/mol

reactant: C=C[SiH3].ClC1=COPC1
product: [SiH3][C@H]1CP2C[C@@]1(Cl)CO2
barrier: 53.9 ± 0.7 kcal/mol
reaction energy: -47.4 ± 0.6 kcal/mol

reactant: C=C[SiH3].ClC1=COPC1
product: [SiH3]CCP1CC(Cl)=CO1
barrier: 61.5 ± 0.6 kcal/mol
reaction energy: -31.7 ± 0.6 kcal/mol

reactant: O=C=C1SNN[SiH]2CN12
product: N=[NH+][SiH]1CN1C([S-])=C=O
barrier: 29.7 ± 2.1 kcal/mol
reaction energy: +22.8 ± 2.1 kcal/mol